Partners for C#CCc1ccco1: lowest computed barriers found (gas phase, electronic energies; relative to the pair in contact; products in contact)

acetylium: C#CCC1=CCC=[O+]1.C=C=O, barrier 29.6 ± 0.4 kcal/mol, ΔE 22.9 ± 0.4 kcal/mol
hydroxide: C#CCc1cc[c-]o1.O, barrier 1.7 ± 0.4 kcal/mol, ΔE -2.1 ± 0.4 kcal/mol
nitrite: C#CC/C([O-])=C/C=C/ON=O, barrier 46.9 ± 0.8 kcal/mol, ΔE 15.7 ± 0.8 kcal/mol
methoxymethyl cation: C#CCc1ccc[o+]1C.C=O, barrier 52.6 ± 0.5 kcal/mol, ΔE 12.8 ± 0.5 kcal/mol
methanethiolate: [CH-]=C(Cc1ccco1)SC, barrier 14.9 ± 0.7 kcal/mol, ΔE 9.8 ± 0.7 kcal/mol